[1,3] hydrogen shift, calculated reaction energy and barrier (gas phase, electronic energies; closed-shell steps only; ±3 kJ/mol)

(reaction energy, barrier; kJ/mol)
NCC(=O)C(O)F | NC/C(O)=C(/O)F | +52 | 333
COC1(F)CCC(N)=C=N1 | COC1(F)CCC(=N)C=N1 | -176 | 114
CSCN(C)/C(N)=C/Cl | CSC[NH+](C)/C([NH-])=C/Cl | +151 | 217
CCC(=O)C[C@@H](Cl)[C@H](C)N | CCC(=O)C[C-](Cl)C(C)[NH3+] | +251 | 286
O=C1CC1C(=O)N=C=S | O=C1C/C1=C(/O)N=C=S | +85 | 275
C[C@H](N)O[C@](N)([SiH3])[C@@H](C)O | C[C-](O)[C@@]([NH3+])([SiH3])O[C@H](C)N | +312 | 327